Calculated reaction energies (electronic energies, gas phase; products apart; machine-learned potential, ±1.6 kJ/mol)

Start: CC1=CN1N

| product | reaction energy (kJ/mol) | kind |
|---|---|---|
| CC1(N)C=N1 | -207 | [1,3] shift of a group |
| CC1=NC1N | -224 | [1,3] shift of a group |
| C=C1C=N1.N | -81 | loss of ammonia |